Calculated barriers for different R in [R]C#C with methanethiolate (addition) (gas phase, electronic energies; relative to the pair in contact; lowest routes found)

R = methylthio: C#CSC.C[S-] → CS/[C-]=C\SC

R,barrier / kcal/mol,reaction energy / kcal/mol
chloro,1.5 ± 0.3,-21.5 ± 0.4
cyano,8.5 ± 0.4,-7.9 ± 0.4
difluoromethyl,8.9 ± 0.5,-3.4 ± 0.5
chloromethyl,10.4 ± 0.4,2.7 ± 0.4
phenoxy,10.5 ± 0.8,-12.8 ± 0.8
methylthio,10.6 ± 0.4,-3.8 ± 0.4
2-oxopropyl,17.3 ± 0.6,11.0 ± 0.6